Easiest reactions found, calculated (gas phase, no zero-point energy; reactants and products apart; closed-shell steps only; from a machine-learned potential)

reaction, reaction energy, barrier (kcal/mol)
C/C(O)=C(/C)C(C)(C)O >> CC(=O)C(C)C(C)(C)O  -16.2 ± 0.4  56.5 ± 0.4
C/C(O)=C(/C)C(C)(C)O >> C=C(O)C(C)=C(C)C.O  12.0 ± 0.4  60.0 ± 0.4
C/C(O)=C(/C)C(C)(C)O >> C/C=C(/C)O.CC(C)=O  6.0 ± 0.4  67.8 ± 0.4
C/C(O)=C(/C)C(C)(C)O >> CC(=O)C(C)(C)C(C)O  -13.4 ± 0.4  69.3 ± 0.4
C/C(O)=C(/C)C(C)(C)O >> C.C=C(O)/C(C)=C(\C)O  14.3 ± 0.4  76.0 ± 0.4
C/C(O)=C(/C)C(C)(C)O >> C.CC(=O)/C(C)=C(\C)O  1.5 ± 0.4  85.1 ± 0.4
CC#CSCBr.FC#CC(=S)N1OS1 >> C=C=[C-][S+](CBr)SC(=C=CF)N1OS1  10.5 ± 1.0  26.1 ± 1.0
CC#CSCBr.FC#CC(=S)N1OS1 >> C=C=C(SCBr)/C(=C/F)C(=S)N1OS1  -55.7 ± 1.0  35.8 ± 2.2